Partners for O=C1C=C(CCO)C(=O)N1: lowest calculated barriers found (electronic energies, gas phase; relative to separate molecules; ±0.04 eV)

| partner | products | barrier (eV) | reaction energy (eV) |
|---|---|---|---|
| ozone | O=C1NC(=O)[C@@]2(CCO)OOO[C@@H]12 | 0.21 | -2.30 |
| dimethylborane | CB(C)[C@@H]1C(=O)NC(=O)[C@H]1CCO | 0.26 | -1.53 |
| diazomethane | O=C1NC(=O)[C@@]2(CCO)N=NC[C@@H]12 | 0.37 | -1.62 |
| formonitrile oxide | O=C1NC(=O)[C@@]2(CCO)C=NO[C@@H]12 | 0.43 | -1.76 |
| hydrogen bromide | O=C1C=C(CCO)C(O)(Br)N1 | 0.58 | 0.04 |
| phosphaethene | O=C1NC(=O)C(CP)/C1=C\CO | 0.87 | -1.00 |
| hydrogen chloride | O=C1C=C(CCO)C(O)(Cl)N1 | 0.99 | 0.04 |
| dimethylamine | CN(C)C1(CCO)CC(=O)NC1=O | 1.46 | -0.84 |
| hydrogen fluoride | O=C1C=C(CCO)C(O)(F)N1 | 1.47 | -0.04 |
| 1,3-butadiene | C=C[C@@H](C)[C@H]1C(=O)NC(=O)/C1=C\CO | 1.52 | -0.98 |